Loss of methanol, calculated (gas phase, no zero-point energy; products apart; closed-shell steps only; ±3 kJ/mol)

reaction energy in kJ/mol
C=C1CCN(OC)C1Cl → C=C1CC=NC1Cl.CO: -77
CON(C)CSC=S → C=NCSC=S.CO: -56
CCCCCC(C)(O)OC → CCCCCC(C)=O.CO: 44
C=C[C@](N)(F)[C@H](N)OC → C=CC(N)(F)C=N.CO: 80
COC(CF)CC#CN → CO.NC#CC/C=C/F: 78
COC(Cl)(/C=C/C(C)=O)CO → CC(=O)/C=C/C(Cl)=C/O.CO: 41
C=C1CNC1(F)OC → C=C1CN=C1F.CO: 82
CCCCN(CO)OC → CCC/C=N/CO.CO: -72
CCCCN(CO)OC → CCC/C=N\CO.CO: -60
COCC1C=N1 → CO.[C-]#[N+]C=C: -24
COC(=N)SC(=O)CN → CO.N#CSC(=O)CN: 79
C=CO/C(N)=C(/O)OC → C=COC(N)=C=O.CO: 111